Computed reactant, transition state and product (electronic energies, gas phase; from a machine-learned potential, ±0.7 kcal/mol)

C=C(O)N(C)C(C)(P)CC → C=C([O-])[NH+](C)C(C)(P)CC ([1,3] hydrogen shift)

Start (Å)
C 1.58 -1.10 -1.74
C 0.54 -1.30 -0.92
O 0.46 -2.44 -0.17
N -0.58 -0.44 -0.77
C -1.10 0.03 -2.05
C -0.46 0.60 0.29
C -1.82 1.30 0.41
P 0.75 1.96 -0.24
C -0.15 -0.02 1.66
C 1.29 -0.40 2.02
H 1.66 -0.18 -2.30
H 2.34 -1.85 -1.84
H -0.44 -2.47 0.15
H -2.15 0.30 -1.94
H -0.56 0.89 -2.45
H -1.04 -0.79 -2.76
H -1.80 2.00 1.24
H -2.09 1.85 -0.48
H -2.59 0.55 0.61
H 1.96 1.31 0.07
H 0.71 2.66 0.99
H -0.80 -0.89 1.77
H -0.49 0.70 2.41
H 1.76 -1.04 1.28
H 1.29 -0.93 2.97
H 1.91 0.49 2.14

Saddle point (Å), 29.9 kcal/mol above the start
C 1.80 -0.89 -1.62
C 0.70 -1.32 -0.98
O 0.31 -2.45 -0.47
N -0.52 -0.49 -0.73
C -1.19 -0.12 -1.99
C -0.44 0.58 0.31
C -1.83 1.19 0.46
P 0.68 1.98 -0.26
C -0.07 -0.04 1.68
C 1.33 -0.56 1.95
H 1.86 0.11 -2.01
H 2.62 -1.57 -1.79
H -0.73 -1.66 -0.31
H -2.24 0.10 -1.81
H -0.70 0.74 -2.45
H -1.11 -0.98 -2.66
H -1.85 1.86 1.32
H -2.14 1.77 -0.41
H -2.57 0.40 0.63
H 1.92 1.52 0.22
H 0.41 2.80 0.86
H -0.79 -0.85 1.85
H -0.29 0.74 2.42
H 1.60 -1.39 1.30
H 1.37 -0.92 2.97
H 2.08 0.22 1.84

Product (Å), 13.2 kcal/mol from the start
C 1.73 -0.83 -1.69
C 0.78 -1.47 -0.97
O 0.59 -2.56 -0.43
N -0.54 -0.52 -0.72
C -1.14 -0.11 -2.00
C -0.43 0.56 0.34
C -1.81 1.20 0.49
P 0.72 1.92 -0.25
C -0.08 -0.09 1.69
C 1.33 -0.62 1.96
H 1.58 0.15 -2.10
H 2.64 -1.37 -1.92
H -1.13 -1.25 -0.31
H -2.18 0.18 -1.87
H -0.58 0.72 -2.41
H -1.08 -0.96 -2.68
H -1.81 1.87 1.34
H -2.11 1.77 -0.39
H -2.57 0.43 0.67
H 1.94 1.46 0.27
H 0.42 2.75 0.86
H -0.80 -0.90 1.86
H -0.30 0.68 2.44
H 1.59 -1.45 1.31
H 1.36 -0.97 2.99
H 2.08 0.16 1.86

Changing bonds at start, saddle and product (Å; atoms numbered as listed): O3–H13 0.96, 1.32, 2.16; N4–H13 2.23, 1.26, 1.02